Lowest calculated barriers found (electronic energies, gas phase; reactants and products apart; closed-shell steps only; from a machine-learned potential)

CN1CC(=N)C1(O)N=O
  CN1CC(=N)[N+]([O-])=C1O   Ea = 61 ± 3 kJ/mol; energy change -164 ± 3 kJ/mol  ([1,2] shift of a group)
  CN1CC(=N)C(O)=[N+]1[O-]   Ea = 126 ± 9 kJ/mol; energy change -80 ± 3 kJ/mol  ([1,2] shift of a group)
  C=NCC(=N)/C(O)=N/O   Ea = 160 ± 3 kJ/mol; energy change -126 ± 3 kJ/mol

---

C[C@@H]1C[C@]([SiH3])(S)O1
  CC(O)CC([SiH3])=S   Ea = 141 ± 2 kJ/mol; energy change -42 ± 2 kJ/mol
  CC1C=C([SiH3])O1.S   Ea = 233 ± 2 kJ/mol; energy change 100 ± 2 kJ/mol  (loss of hydrogen sulfide)
  C=CC.O=C([SiH3])S   Ea = 235 ± 2 kJ/mol; energy change 16 ± 2 kJ/mol  (retro-[2+2] cycloaddition)
  CC(O)CC(=[SiH2])S   Ea = 240 ± 2 kJ/mol; energy change 37 ± 2 kJ/mol

---

C=C(CC)N(C)OCC(C)O
  C=NC(=C)CC.CC(O)CO   Ea = 246 ± 9 kJ/mol; energy change -69 ± 3 kJ/mol
  C=CCON(C)C(=C)CC.O   Ea = 313 ± 3 kJ/mol; energy change 77 ± 3 kJ/mol  (loss of water)
  C.C=C(CC)N(C)OCC=O   Ea = 401 ± 3 kJ/mol; energy change 72 ± 3 kJ/mol  (loss of methane)

---

CN[SiH](CO)N(C)N
  CN[Si](N)(CO)NC   Ea = 256 ± 2 kJ/mol; energy change -234 ± 2 kJ/mol
  C=N[SiH](CO)NC.N   Ea = 300 ± 2 kJ/mol; energy change -28 ± 2 kJ/mol  (loss of ammonia)
  C[NH2+][Si-](CO)N(C)N   Ea = 306 ± 3 kJ/mol; energy change 135 ± 2 kJ/mol
  C/N=[SiH]\N(C)N.CO   Ea = 329 ± 2 kJ/mol; energy change 185 ± 2 kJ/mol  (loss of methanol)

---

CCC1C=C(O)C1=N
  CC[C@@H]1[C@H]2C(=O)[C@@]12N   Ea = 132 ± 2 kJ/mol; energy change 51 ± 2 kJ/mol
  CC/C=C/C(O)=C=N   Ea = 176 ± 2 kJ/mol; energy change 51 ± 2 kJ/mol  (ring opening)
  CCC1CC(=O)C1=N   Ea = 304 ± 2 kJ/mol; energy change -37 ± 2 kJ/mol
  CCC(C=N)C=C=O   Ea = 339 ± 3 kJ/mol; energy change -24 ± 2 kJ/mol
  CCC1=C[C@@]2(O)N[C@@H]12   Ea = 349 ± 2 kJ/mol; energy change 153 ± 2 kJ/mol
  CCC/C=C(/O)C#N   Ea = 350 ± 2 kJ/mol; energy change -72 ± 2 kJ/mol
  CCC(C#N)/C=C/O   Ea = 355 ± 2 kJ/mol; energy change -74 ± 2 kJ/mol
  CCC1=CC(O)=C1N   Ea = 391 ± 2 kJ/mol; energy change 177 ± 2 kJ/mol  ([1,5] hydrogen shift)

---

CC(N)(N)OC([SiH3])C(N)=S
  CC(N)(N)OC([SiH3])C(=N)S   Ea = 185 ± 3 kJ/mol; energy change 68 ± 3 kJ/mol  ([1,3] hydrogen shift)
  C[C@@]1(N)N[C@@](N)(S)[C@H]([SiH3])O1   Ea = 229 ± 3 kJ/mol; energy change 41 ± 3 kJ/mol
  CC(=N)OC([SiH3])C(N)=S.N   Ea = 238 ± 3 kJ/mol; energy change 43 ± 3 kJ/mol  (loss of ammonia)
  CC(N)(N)O/C([SiH3])=C(\N)S   Ea = 243 ± 3 kJ/mol; energy change 60 ± 3 kJ/mol  ([1,3] hydrogen shift)
  C.N=C(N)OC([SiH3])C(N)=S   Ea = 420 ± 3 kJ/mol; energy change 31 ± 3 kJ/mol  (loss of methane)

---

C=COCC(N)ON
  C=C(N)ON.CC=O   Ea = 223 ± 2 kJ/mol; energy change 12 ± 2 kJ/mol  (loss of acetaldehyde)
  C=COCC=N.NO   Ea = 235 ± 2 kJ/mol; energy change 76 ± 2 kJ/mol
  C[C@@H]1N[C@@H](ON)CO1   Ea = 278 ± 2 kJ/mol; energy change -72 ± 2 kJ/mol

---

C1NN=NN2NOC12
  N=N/N=N\NCC=O   Ea = 105 ± 9 kJ/mol; energy change -166 ± 3 kJ/mol
  C1=NNO1.C=N.N#N   Ea = 115 ± 3 kJ/mol; energy change -206 ± 3 kJ/mol
  N=NNCC1N=NO1   Ea = 162 ± 2 kJ/mol; energy change -106 ± 3 kJ/mol
  [O-]N[N+]1=CCNN=N1   Ea = 185 ± 9 kJ/mol; energy change 49 ± 9 kJ/mol  (ring opening)
  C1=NN=NNC1.N=O   Ea = 191 ± 9 kJ/mol; energy change 13 ± 9 kJ/mol  (retro-[2+2] cycloaddition)

---

CSC[Si@@H](C)[C@H](O)CCl
  C=C(O)[SiH](C)CSC.Cl   Ea = 245 ± 3 kJ/mol; energy change 49 ± 3 kJ/mol  (loss of hydrogen chloride)
  CSC[Si](C)(O)CCCl   Ea = 262 ± 3 kJ/mol; energy change -197 ± 3 kJ/mol
  CSC[Si@H](O)[C@@H](C)CCl   Ea = 291 ± 3 kJ/mol; energy change -144 ± 3 kJ/mol
  CS[Si](C)(C)C(O)CCl   Ea = 293 ± 3 kJ/mol; energy change -119 ± 3 kJ/mol
  CSC[SiH](C)/C=C/Cl.O   Ea = 300 ± 3 kJ/mol; energy change 38 ± 3 kJ/mol  (loss of water)
  CC[Si@H](SC)[C@H](O)CCl   Ea = 325 ± 3 kJ/mol; energy change -57 ± 3 kJ/mol

---

O=C(Cl)S[C@@]12C[C@@H]1O2
  C=C(C=O)SC(=O)Cl   Ea = 73 ± 2 kJ/mol; energy change -231 ± 2 kJ/mol
  C=CC(=O)SC(=O)Cl   Ea = 83 ± 2 kJ/mol; energy change -240 ± 2 kJ/mol
  ClS[C@@]12C[C@@H]1O2.[C-]#[O+]   Ea = 273 ± 3 kJ/mol; energy change 55 ± 2 kJ/mol  (loss of carbon monoxide)

---

CNC(C)OF.O=C1[C@@]23C=C[C@@]12O3
  CC(OF)[NH+](C)C1([O-])C23C=CC21O3   Ea = 10 ± 4 kJ/mol; energy change -17 ± 4 kJ/mol  (addition)

---

O=C=NC1=CC1Cl
  O=C(Cl)N=C1C=C1   Ea = 103 ± 2 kJ/mol; energy change 26 ± 2 kJ/mol  ([1,5] shift of a group)
  O=C=N[C]/C=C/Cl   Ea = 137 ± 2 kJ/mol; energy change 80 ± 2 kJ/mol  (ring opening)
  O=C/N=C1C=C/1Cl   Ea = 298 ± 2 kJ/mol; energy change 65 ± 2 kJ/mol  ([1,5] hydrogen shift)